Easiest reactions found, calculated (gas phase, no zero-point energy; relative to the pair in contact; products in contact; from a machine-learned potential)

Start: C=[N+]([O-])[O-].O=[N+]([O-])/C=C\F

| product | barrier (kJ/mol) | reaction energy (kJ/mol) | kind |
|---|---|---|---|
| O=[N+]([O-])CC(F)C=[N+]([O-])[O-] | 34 ± 3 | -113 ± 3 | addition |
| O=N/C=C\F.O=[N+]([O-])C[O-] | 125 ± 9 | -12 ± 3 | substitution at oxygen |
| C=[N+]([O-])O/C=C/F.O=N[O-] | 216 ± 3 | 78 ± 3 | substitution at carbon |